Computed reactions and their energies (gas phase, electronic energies; products apart; closed-shell steps only; ±0.6 kcal/mol)

reactant: [BH3-][n+]1ccccc1C=C
product: BN1C=CC=C/C1=C/C
reaction energy: -5.0 kcal/mol

reactant: [BH3-][n+]1ccccc1C=C
product: BN1CC=CC=C1C=C
reaction energy: 1.2 kcal/mol

reactant: [BH3-][n+]1ccccc1C=C
product: BN1C=CCC=C1C=C
reaction energy: 2.4 kcal/mol

* * *

reactant: C/C(N)=N\C1CCC1
product: CC(=N)NC1CCC1
reaction energy: -1.9 kcal/mol

* * *

reactant: OC1C=C(F)ON1
product: O=C(F)[C@@H]1N[C@@H]1O
reaction energy: -38.0 kcal/mol

reactant: OC1C=C(F)ON1
product: Fc1ccno1.O
reaction energy: -13.5 kcal/mol

reactant: OC1C=C(F)ON1
product: NO/C(F)=C\C=O
reaction energy: 3.6 kcal/mol

* * *

reactant: C=CC(=O)OCSC
product: CC=C=O.CSC=O
reaction energy: 19.1 kcal/mol

reactant: C=CC(=O)OCSC
product: CSCOC1=CCO1
reaction energy: 41.9 kcal/mol

reactant: C=CC(=O)OCSC
product: C=C=C(O)OCSC
reaction energy: 45.5 kcal/mol

reactant: C=CC(=O)OCSC
product: CC1CSCOC1=O
reaction energy: -14.7 kcal/mol

reactant: C=CC(=O)OCSC
product: C=C=C=O.CSCO
reaction energy: 54.3 kcal/mol

reactant: C=CC(=O)OCSC
product: C=CC(=O)OC.C=S
reaction energy: 25.7 kcal/mol

reactant: C=CC(=O)OCSC
product: O=C1CCCSCO1
reaction energy: -13.9 kcal/mol

reactant: C=CC(=O)OCSC
product: OC1=CCCSCO1
reaction energy: 8.1 kcal/mol